[R]C[Si](C)(C)Cl with N,N-dimethylvinylamine (addition): calculated barriers for 5 substituents R (electronic energies, gas phase; relative to separate molecules; closed-shell steps only; lowest routes found; from a machine-learned potential, ±0.8 kcal/mol)

R = mercapto: C=CN(C)C.C[Si](C)(Cl)CS → C[C@@H](C[Si@@](C)(Cl)CS)N(C)C

| R | barrier (kcal/mol) | reaction energy (kcal/mol) |
|---|---|---|
| chloro | 56.9 | -16.5 |
| methoxy | 58.2 | -16.4 |
| mercapto | 58.6 | -17.8 |
| silyl | 58.9 | -15.7 |
| dihydroxyboryl | 61.4 | -15.6 |